Computed activation energies (gas phase, electronic energies; relative to separate molecules; closed-shell steps only; from a machine-learned potential)

From C=C1C(=C=C=S)C1SC

| product | barrier (kJ/mol) | kind |
|---|---|---|
| C=[S+]C1C(C)=C1C#C[S-] | 174 ± 3 | [1,5] hydrogen shift |
| S=C=CC1=C2CCSC12 | 196 ± 9 |  |


From CCOC1=NCC1

| product | barrier (kJ/mol) | kind |
|---|---|---|
| C=NC(=C)OCC | 163 ± 2 | ring opening |
| C=C.O=C1CCN1 | 198 ± 2 | loss of ethylene |
| CCN1CCC1=O | 240 ± 2 | [1,3] shift of a group |
| C=C.CCOC#N | 254 ± 9 | retro-[2+2] cycloaddition |
| C=C.OC1=NCC1 | 285 ± 2 | loss of ethylene |


From C=C(O)CBCCl

| product | barrier (kJ/mol) | kind |
|---|---|---|
| C=C(O)CCBCl | 98 ± 2 |  |
| CC1(O)CB1CCl | 166 ± 2 |  |
| CC(=O)CBCCl | 236 ± 2 | [1,3] hydrogen shift |


From C=COC1(C(=O)O)COCN1

| product | barrier (kJ/mol) | kind |
|---|---|---|
| CC=O.O=C(O)C1=NCOC1 | 125 ± 3 | loss of acetaldehyde |
| CC=O.O=C(O)C1=COCN1 | 174 ± 3 | loss of acetaldehyde |
| O=CCO/C(O)=C1\COCN1 | 191 ± 3 | [3,3] sigmatropic shift |
| C=C=O.[O-]/C(O)=C1\COC[NH2+]1 | 267 ± 3 | loss of ketene |
| C=COC1=NCOC1.O.[C-]#[O+] | 286 ± 3 |  |
| C=COC(CO)(N=C)C(=O)O | 288 ± 3 |  |


From C#CN([O-])S[NH+]=O.CN/C=C(\N)F

| product | barrier (kJ/mol) | kind |
|---|---|---|
| C=C(C(NC)C(=N)F)N([O-])S[NH+]=O | 112 ± 9 | addition |


From CC[C@]1(C)C[C@]1(N)CN

| product | barrier (kJ/mol) | kind |
|---|---|---|
| CCC(C)(C)C(=N)CN | 256 ± 3 |  |
| CC[C@]1(C)[CH-][C@]1([NH3+])CN | 293 ± 3 | [1,3] hydrogen shift |
| C=N.CC[C@]1(C)C[C@H]1N | 448 ± 3 |  |


From C=C=C(C)C(=C)NC(C)N=C

| product | barrier (kJ/mol) | kind |
|---|---|---|
| C=C=C(C)C(=N)CC/N=C/C | 122 ± 3 | [3,3] sigmatropic shift |
| C=NC(C)NC1=C(C)C(=C)C1 | 148 ± 3 | ring closure (ring of 4) |


From CCC(=O)C(C)C(C)(C)N

| product | barrier (kJ/mol) | kind |
|---|---|---|
| CC[C@]1(O)NC(C)(C)[C@H]1C | 203 ± 3 |  |
| C.C=C(N)C(C)C(=O)CC | 356 ± 9 | loss of methane |